Calculated reaction energies (gas phase, electronic energies; reactants and products apart; closed-shell steps only; ±0.03 eV)

C=[N:1]/N=C(/C)[NH:2]CC → C=[NH+:1][N-]/C(C)=[N:2]\CC ([1,4] hydrogen shift): broken N2–H3; formed N1–H3; ΔE 1.29 eV

C=N/[N:1]=C(\NCC)[CH3:2] → C=N[NH:1]C(NCC)=[CH2:2] ([1,3] hydrogen shift): broken C2–H3; formed N1–H3; ΔE 0.65 eV

C=N/[N:1]=C(/C)[NH:2][CH2:3][CH3:4] → C=N[NH:1]C(C)=[NH:2].[CH2:3]=[CH2:4] (loss of ethylene): broken N2–C3, C4–H5; formed N1–H5; ΔE 1.18 eV

* * *

FC(F)CC(C=[CH2:1])=[O:2].[ClH:3] → FC(F)C/C(=C/[CH2:1][Cl:3])[OH:2] (addition): broken Cl3–H4; formed C1–Cl3, O2–H4; ΔE -0.38 eV

C=C[C:1](CC(F)F)=[O:2].[ClH:3] → C=C[C:1](CC(F)F)([OH:2])[Cl:3] (addition): broken Cl3–H4; formed C1–Cl3, O2–H4; ΔE -0.23 eV

O=C(CC(F)F)[CH:2]=[CH2:1].[ClH:3] → O=C(CC(F)F)[CH2:2][CH2:1][Cl:3] (addition): broken Cl3–H4; formed C1–Cl3, C2–H4; ΔE -0.77 eV

O=C(CC(F)F)[CH:2]=[CH2:1].[ClH:3] → O=C(CC(F)F)[CH:2]([CH3:1])[Cl:3] (addition): broken Cl3–H4; formed C1–H4, C2–Cl3; ΔE -0.78 eV

FC(F)CC(C=[CH2:1])=[O:2].[ClH:3] → FC(F)C/C(=C/[CH3:1])[O:2][Cl:3] (addition): broken Cl3–H4; formed C1–H4, O2–Cl3; ΔE 1.59 eV

* * *

C[C@H](Cl)[C@:3]1(C)/C(=[CH:1]\C)[O:2]1 → C[C@H](Cl)[C@@:3]1(C)C(=[O:2])[C@@H:1]1C ([1,3] shift of a group): broken O2–C3; formed C1–C3; ΔE -0.21 eV

* * *

N#CCCC(C=[CH2:1])=[O:2].[ClH:3] → N#CCC/C(=C/[CH2:1][Cl:3])[OH:2] (addition): broken Cl3–H4; formed C1–Cl3, O2–H4; ΔE -0.36 eV

C=C[C:1](CCC#N)=[O:2].[ClH:3] → C=C[C:1](CCC#N)([OH:2])[Cl:3] (addition): broken Cl3–H4; formed C1–Cl3, O2–H4; ΔE -0.26 eV

C=CC(=O)CC[C:1]#[N:2].[ClH:3] → C=CC(=O)CC[C:1](=[NH:2])[Cl:3] (addition): broken Cl3–H4; formed C1–Cl3, N2–H4; ΔE -0.19 eV

N#CCCC(=O)[CH:2]=[CH2:1].[ClH:3] → N#CCCC(=O)[CH2:2][CH2:1][Cl:3] (addition): broken Cl3–H4; formed C1–Cl3, C2–H4; ΔE -0.76 eV

N#CCCC(=O)[CH:2]=[CH2:1].[ClH:3] → N#CCCC(=O)[CH:2]([CH3:1])[Cl:3] (addition): broken Cl3–H4; formed C1–H4, C2–Cl3; ΔE -0.75 eV

C=[CH:1][C:2](=O)CCC#N.[ClH:3] → C=[CH2:1].N#CCC[C:2](=O)[Cl:3] (exchange): broken C1–C2, Cl3–H4; formed C1–H4, C2–Cl3; ΔE 0.19 eV

* * *

ON(CO[NH2:1])[CH:2]=[O:3] → ON1CO[NH:1][CH:2]1[OH:3] (rearrangement): broken N1–H4; formed N1–C2, O3–H4; ΔE 0.33 eV

O=CN(O)[CH2:3][O:2][NH2:1] → O=CN(O)[CH:3]=[O:2].[NH3:1] (loss of ammonia): broken N1–O2, C3–H4; formed N1–H4; ΔE -1.62 eV

* * *

C[C@H](C[C@@](C)(O)[C@@H](F)[N:2]=[CH2:1])[NH2:3] → C[C@@H]1C[C@@](C)(O)[C@@H](F)[NH:2][CH2:1][NH:3]1 (rearrangement): broken N3–H4; formed C1–N3, N2–H4; ΔE -0.49 eV

C=N[C@H](F)[C@](C)(O)[CH2:1][C@@H:2](C)[NH2:3] → C=N[C@H](F)[C@](C)(O)/[CH:1]=[CH:2]/C.[NH3:3] (loss of ammonia): broken C1–H4, C2–N3; formed N3–H4; ΔE 0.76 eV

C=N[C@H](F)[C@:1](C)([OH:2])[CH2:3][C@@H](C)N → C=NC(F)[C:1](C)=[O:2].CC(N)[CH3:3] (fragmentation): broken C1–C3, O2–H4; formed C3–H4; ΔE 0.70 eV

C=N[C@H](F)[C@](C)(O)[CH2:1][C@@H:2](C)[NH2:3] → C=NC(F)C(C)(O)[CH3:1].C[CH:2]=[NH:3] (fragmentation): broken C1–C2, N3–H4; formed C1–H4; ΔE 0.76 eV